Isomers, calculated energies in kcal/mol (gas phase, electronic energies; best shapes found; ±0.6 kcal/mol)

isomer,energy
C[C@@]1([SiH3])CC[C@H](N)/C1=N\O,0.0
CCC(C)([SiH3])/C(C=N)=N/O,14.6
CCC(C)([SiH3])/C(=C/N)N=O,21.8

isomer,energy
C=C1SC=NC1(C)CC,0.0
CCC1=C(C)SC=NC1,3.3
C=C1SCNC/C1=C\C,16.1
C=C1SCN2CC12CC,21.8
C=NC/C(CC)=C1/CS1,37.4
CC[C@@]12[C@H]3N1CS[C@]32C,44.5
C#CC1(CC)CN1CS,58.2

isomer,energy
CC1(N)OCCN1Cl,0.0
C/C(N)=N/CCOCl,17.8
CC(N)(Cl)N1CCO1,25.1

isomer,energy
CC[C@@H](C)[C@@]1(CC)NCPS1,0.0
CCC1(C(C)C)SPCN1C,7.9
C=NC(CC)(SPC)C(C)C,18.1
C/C=C(\C(C)C)N(C)CPS,27.6
CCC1(C(C)C)S[P-]C[NH+]1C,42.8